Calculated reactions, lowest barriers found (gas phase, electronic energies; reactants and products apart)

# C1NC[C@H]2C[C@@H](O1)O2

| product | barrier (kJ/mol) | reaction energy (kJ/mol) |
|---|---|---|
| O=CCC1CNCO1 | 178 ± 2 | -42 ± 2 |
| C=CCNCOC=O | 239 ± 2 | -43 ± 2 |
| OC1CC=CNCO1 | 292 ± 2 | -42 ± 2 |
| OCNCC1C=CO1 | 302 ± 2 | 91 ± 2 |


# CC1=C(N=S)N(C)O1.N=C1CNSS1

| product | barrier (kJ/mol) | reaction energy (kJ/mol) |
|---|---|---|
| CN1O[C@]2(C)C1=NSN[C@]21CNSS1 | 23 ± 9 | -150 ± 9 |
| C=C1ON(C)/C1=N/S.N=C1CNSS1 | 38 ± 9 | -42 ± 9 |